Calculated reactions (gas phase, no zero-point energy; products apart; closed-shell steps only)

reactant: Nc1ccc(-c2cc[nH:2]c(=[O:1])c2)cc1
product: Nc1ccc(-c2cc[n:2]c([OH:1])c2)cc1
bonds: broken N2–H3; formed O1–H3
barrier: 155 ± 4 kJ/mol
reaction energy: -2 ± 4 kJ/mol

reactant: CCP/[CH:1]=[N:2]/[NH:3]C=[NH:4]
product: C(=[NH:3])[NH2:4].CCP[C:1]#[N:2]
bonds: broken C1–H5, N2–N3; formed N4–H5
barrier: 156 ± 2 kJ/mol
reaction energy: -95 ± 2 kJ/mol

reactant: CC[PH:1]/C=[N:2]/NC=N
product: CC/[P:1]=C/[NH:2]NC=N
bonds: broken P1–H3; formed N2–H3
barrier: 201 ± 2 kJ/mol
reaction energy: 15 ± 2 kJ/mol

reactant: N=CN/[N:4]=C/[PH:3][CH2:2][CH3:1]
product: N=CN[NH:4]C=[PH:3].[CH2:1]=[CH2:2]
bonds: broken C1–H5, C2–P3; formed N4–H5
barrier: 216 ± 2 kJ/mol
reaction energy: 133 ± 2 kJ/mol

reactant: N=CN/N=C/[PH:3][CH2:2][CH3:1]
product: N=CN/N=C/[P:3]=[CH2:2].[CH4:1]
bonds: broken C1–C2, P3–H4; formed C1–H4
barrier: 378 ± 9 kJ/mol
reaction energy: 76 ± 2 kJ/mol

reactant: CN1C[C@](F)(C#N)[C@@:1]12[CH2:2][C@H:3]2F
product: CN1CC(F)(C#N)/[C:1]1=[C:3](/F)[CH3:2]
bonds: broken C1–C2, C3–H4; formed C2–H4
barrier: 265 ± 3 kJ/mol
reaction energy: -65 ± 3 kJ/mol

reactant: N#C[C@]1(F)[C@@]2(C[C@H]2F)[N:2]([CH3:1])[CH2:3]1
product: N#C[C@](F)([C@]1([N:2]=[CH2:1])C[C@H]1F)[CH3:3]
bonds: broken C1–H4, N2–C3; formed C3–H4
barrier: 269 ± 9 kJ/mol
reaction energy: -62 ± 3 kJ/mol

reactant: C[N:1]1C[C@](F)(C#N)[C@:2]12[C@H](F)[CH2:3]2
product: C[NH:1]C[C@](F)(C#N)[C:2]1=[CH:3][C@H]1F
bonds: broken N1–C2, C3–H4; formed N1–H4
barrier: 271 ± 3 kJ/mol
reaction energy: 45 ± 3 kJ/mol

reactant: CN1C[C@](F)(C#N)[C@@]12[CH2:1][C@H:2]2[F:3]
product: CN1CC(F)(C#N)C12[CH:1]=[CH:2]2.[FH:3]
bonds: broken C1–H4, C2–F3; formed F3–H4
barrier: 314 ± 3 kJ/mol
reaction energy: 113 ± 3 kJ/mol

reactant: O=c1ccoc(C([CH3:1])=[O:2])c1
product: O=c1ccoc(C(=[CH2:1])[OH:2])c1
bonds: broken C1–H3; formed O2–H3
barrier: 293 ± 2 kJ/mol
reaction energy: 38 ± 2 kJ/mol

reactant: CC(=O)c1c[c:1](=O)[cH:4][cH:3][o:2]1
product: CC(=O)C(C=[C:1]=O)=[O:2].[CH:3]#[CH:4]
bonds: broken C1–C4, O2–C3
barrier: 327 ± 2 kJ/mol
reaction energy: 222 ± 2 kJ/mol

reactant: CC(=O)[c:3]1[cH:2][c:1](=O)cc[o:4]1
product: CC(=O)[C:3]#[CH:2].O=[C:1]=CC=[O:4]
bonds: broken C1–C2, C3–O4
barrier: 354 ± 2 kJ/mol
reaction energy: 249 ± 2 kJ/mol

reactant: CC(=O)[c:2]1[cH:1]c(=O)[cH:4]c[o:3]1
product: CC(=O)[C:2]#[C:1]C(=O)[CH2:4]C=[O:3]
bonds: broken C1–H5, C2–O3; formed C4–H5
barrier: 463 ± 2 kJ/mol
reaction energy: 168 ± 2 kJ/mol

reactant: N#Cc1ccc(-[c:3]2[cH:2][c:1](=O)cc[o:4]2)cc1
product: N#Cc1ccc([C:3]#[CH:2])cc1.O=[C:1]=CC=[O:4]
bonds: broken C1–C2, C3–O4
barrier: 327 ± 4 kJ/mol
reaction energy: 240 ± 4 kJ/mol

reactant: OCC/[CH:4]=C/[S:3][NH:2][CH3:1]
product: OCC[CH2:4]C=[S:3].[CH2:1]=[NH:2]
bonds: broken C1–H5, N2–S3; formed C4–H5
barrier: 185 ± 2 kJ/mol
reaction energy: 50 ± 2 kJ/mol

reactant: CNS/C=C/[CH2:1][CH2:2][OH:3]
product: CNS/C=C/[CH3:1].[CH2:2]=[O:3]
bonds: broken C1–C2, O3–H4; formed C1–H4
barrier: 389 ± 2 kJ/mol
reaction energy: 76 ± 2 kJ/mol